Computed reactions, easiest found (gas phase, no zero-point energy; products apart; closed-shell steps only; machine-learned potential)

reaction, barrier, reaction energy (kcal/mol)
CC/C(=C(/Cl)Br)C(C)C>>C/C=C(\C(C)C)C(Cl)Br,81 ± 1,1 ± 1
CC/C(=C(/Cl)Br)C(C)C>>CCC1=C(Br)C1(C)C.Cl,89 ± 2,42 ± 1
CC/C(=C(/Cl)Br)C(C)C>>Br.CC(C)C1=C(Cl)C1C,93 ± 2,46 ± 1
CC/C(=C(/Cl)Br)C(C)C>>CC/C(Br)=C(/Cl)C(C)C,94 ± 1,-4 ± 1
NCOCCN(N)CNN>>C=NN.NCOCCNN,54 ± 1,12 ± 1
NCOCCN(N)CNN>>C=N.NNCN(N)CCO,62 ± 1,14 ± 1
NCOCCN(N)CNN>>N.N=CN(N)CCOCN,72 ± 2,-23 ± 1
NCOCCN(N)CNN>>N.NCOC/C=N/CNN,77 ± 1,-10 ± 1
C[C@H]1P[C@@H](Cl)C1=C=S>>CC1P=CC1=C=S.Cl,40 ± 1,10 ± 1
C[C@H]1P[C@@H](Cl)C1=C=S>>C=CPC(Cl)C#CS,47 ± 1,19 ± 1
C[C@H]1P[C@@H](Cl)C1=C=S>>CC=P.S=C=C=CCl,52 ± 2,38 ± 1
C[C@H]1P[C@@H](Cl)C1=C=S>>CC=C=C=S.P=CCl,53 ± 2,38 ± 1
C[C@H]1P[C@@H](Cl)C1=C=S>>C[C@H]1P2[C@@H](Cl)[C@]12C=S,64 ± 2,-6 ± 1